Computed reactant, transition state and product (electronic energies, gas phase; from a machine-learned potential, ±2 kJ/mol)

CC(N)(S)C#N → CC([NH3+])([S-])C#N ([1,3] hydrogen shift)

12
reactant, positions in Å
C 0.072 -0.086 0.261
N -1.167 -0.806 0.026
C 0.026 0.751 1.482
N -0.058 1.413 2.428
C 0.374 0.799 -0.941
S 1.407 -1.296 0.574
H -1.932 -0.153 -0.095
H -1.384 -1.403 0.814
H 0.458 0.170 -1.825
H 1.300 1.345 -0.792
H -0.438 1.511 -1.089
H 1.174 -1.959 -0.567

12
transition state, 132 kJ/mol above the reactant
C 0.277 -0.038 0.275
N -0.854 -1.005 -0.015
C 0.026 0.657 1.541
N -0.202 1.212 2.530
C 0.402 0.948 -0.873
S 1.610 -1.276 0.352
H -1.523 -0.675 -0.707
H -1.338 -1.277 0.836
H 0.526 0.392 -1.800
H 1.289 1.556 -0.721
H -0.470 1.603 -0.935
H 0.088 -1.813 -0.208

12
product, 92 kJ/mol relative to the reactant
C 0.386 -0.053 0.304
N -0.858 -0.969 0.059
C -0.004 0.745 1.478
N -0.357 1.367 2.389
C 0.506 0.836 -0.928
S 1.721 -1.164 0.603
H -1.740 -0.486 -0.121
H -0.922 -1.571 0.880
H 0.738 0.211 -1.788
H 1.340 1.515 -0.771
H -0.397 1.425 -1.110
H -0.583 -1.569 -0.719

Bond lengths, start to saddle to product (Å; atoms in order): S6–H12 1.34, 1.71, 2.69; N2–H12 2.68, 1.26, 1.02


C/C=C(/CC)CCCCl → C=C(CC)CC.C=CCl

24
reactant, positions in Å
C -1.131 2.303 0.063
C -0.533 1.268 -0.837
C 0.223 0.216 -0.496
C 0.777 -0.692 -1.565
C 2.266 -0.461 -1.820
C 0.586 -0.142 0.922
C -0.229 -1.325 1.456
C -1.701 -1.023 1.623
Cl -1.985 0.142 2.957
H -2.220 2.300 -0.014
H -0.798 3.299 -0.232
H -0.879 2.153 1.109
H -0.736 1.403 -1.896
H 0.224 -0.536 -2.492
H 0.623 -1.737 -1.281
H 2.646 -1.152 -2.570
H 2.436 0.556 -2.172
H 2.853 -0.602 -0.913
H 1.642 -0.415 0.961
H 0.459 0.706 1.591
H -0.147 -2.170 0.767
H 0.178 -1.653 2.413
H -2.266 -1.914 1.880
H -2.121 -0.572 0.727

24
transition state, 257 kJ/mol above the reactant
C -1.198 2.171 0.218
C -0.943 0.848 -0.496
C 0.356 0.224 -0.405
C 0.837 -0.653 -1.527
C 2.310 -0.438 -1.873
C 0.810 -0.045 0.904
C -0.312 -1.329 1.567
C -1.683 -0.998 1.534
Cl -2.337 -0.032 2.824
H -2.262 2.400 0.217
H -0.672 2.983 -0.283
H -0.876 2.141 1.256
H -1.334 0.867 -1.512
H 0.226 -0.476 -2.413
H 0.689 -1.706 -1.253
H 2.621 -1.107 -2.675
H 2.482 0.588 -2.195
H 2.948 -0.628 -1.011
H 1.777 -0.525 1.004
H 0.662 0.733 1.645
H -0.060 -2.202 0.974
H 0.130 -1.355 2.557
H -2.424 -1.573 1.004
H -1.576 0.064 0.123

24
product, 98 kJ/mol relative to the reactant
C -1.276 2.377 0.626
C -1.012 1.293 -0.404
C 0.394 0.756 -0.450
C 0.609 -0.305 -1.496
C 1.990 -0.936 -1.536
C 1.362 1.181 0.365
C -0.231 -2.246 1.362
C -1.541 -2.235 1.570
Cl -2.351 -0.919 2.341
H -2.314 2.702 0.579
H -0.643 3.247 0.456
H -1.087 2.010 1.634
H -1.265 1.661 -1.404
H 0.376 0.130 -2.472
H -0.144 -1.084 -1.340
H 2.036 -1.700 -2.311
H 2.760 -0.197 -1.750
H 2.235 -1.409 -0.584
H 2.365 0.782 0.310
H 1.181 1.948 1.104
H 0.218 -3.099 0.875
H 0.400 -1.420 1.654
H -2.205 -3.034 1.280
H -1.686 0.450 -0.226

Changing bonds at start, saddle and product (Å; atoms numbered as listed): C6–C7 1.53, 1.83, 3.91; C8–H24 1.09, 1.77, 3.23; C2–H24 2.89, 1.18, 1.09


C=C=NC1(CO)CN1 → CC1=NC2(CN2)CO1

16
reactant, positions in Å
C -2.091 1.835 0.391
C -1.467 0.678 0.407
N -0.958 -0.431 0.433
C 0.428 -0.664 0.129
C 1.324 0.534 -0.020
O 1.011 1.317 -1.155
C 0.692 -1.917 -0.603
N 1.027 -1.796 0.827
H -2.128 2.443 1.281
H -2.598 2.161 -0.504
H 1.280 1.129 0.899
H 2.345 0.180 -0.140
H 0.231 1.839 -0.947
H 1.539 -1.961 -1.270
H -0.168 -2.513 -0.874
H 0.306 -2.248 1.378

16
transition state, 210 kJ/mol above the reactant
C -1.697 2.047 0.053
C -1.303 0.704 0.107
N -0.909 -0.388 0.383
C 0.476 -0.762 0.156
C 1.283 0.531 -0.075
O 0.537 1.379 -0.852
C 0.692 -2.073 -0.481
N 1.043 -1.835 0.933
H -2.096 2.431 0.985
H -2.256 2.311 -0.837
H 1.502 0.928 0.929
H 2.240 0.246 -0.531
H -0.440 2.171 -0.246
H 1.536 -2.190 -1.143
H -0.181 -2.672 -0.699
H 0.348 -2.242 1.546

16
product, -142 kJ/mol relative to the reactant
C -1.678 2.095 -0.079
C -0.633 1.045 -0.067
N -0.788 -0.181 0.243
C 0.518 -0.777 0.146
C 1.441 0.291 -0.414
O 0.609 1.467 -0.427
C 0.644 -2.223 -0.067
N 0.975 -1.617 1.244
H -2.621 1.674 0.248
H -1.780 2.500 -1.084
H 2.306 0.469 0.219
H 1.753 0.084 -1.437
H -1.385 2.910 0.581
H 1.495 -2.616 -0.605
H -0.276 -2.782 -0.154
H 0.196 -1.755 1.879

Bond lengths, start to saddle to product (Å; atoms in order): O6–H13 0.96, 1.40, 2.66; C1–H13 2.68, 1.30, 1.09; C2–O6 3.00, 2.18, 1.36